Easiest reactions found, calculated (electronic energies, gas phase; reactants and products apart; closed-shell steps only; ±0.6 kcal/mol)

reaction, barrier, reaction energy (kcal/mol)
OCC1OCO1>>C=O.O=CCO  39  -1
OCC1OCO1>>C=C1OCO1.O  86  +7
OCC1OCO1>>O=CC1OCO1.[H][H]  96  +31
CC(=O)C(=N)Cl>>CC(=O)Cl.[C-]#[NH+]  45  +20
CC(=O)C(=N)Cl>>CC(=O)C#N.Cl  53  +8
CC(=O)C(=N)Cl>>C=C(O)C(=N)Cl  72  +5
CC(=O)C(=N)Cl>>C[C@@]12N[C@]1(Cl)O2  79  +74
CC(=O)C(=N)Cl>>C=C=O.N=CCl  88  +28
C=C(N)C(C)CCBr>>Br.C=CC(C)C(=C)N  56  +22
C=C(N)C(C)CCBr>>C/C=C(/C)N.C=CBr  57  +27
C=C(N)C(C)CCBr>>CC(=N)C(C)CCBr  65  -3
C=C(N)C(C)CCBr>>[CH-]=C([NH3+])C(C)CCBr  78  +73
C=C(N)C(C)CCBr>>C=C([NH3+])[C-](C)CCBr  81  +64
C=C/C(N)=C(\Cl)C(=O)Br>>Br.C=CC(=N)C(Cl)=C=O  33  +36
C=C/C(N)=C(\Cl)C(=O)Br>>NC1=CCC1(Cl)C(=O)Br  52  +12
C=NN(C)CF.CC1COBS1>>C=N[N+](C)(CF)[BH-]1OCC(C)S1  2  -1
C=NN(C)CF.CC1COBS1>>CC1COB(/C=N\N(C)CF)S1.[H][H]  59  +6
C=NN(C)CF.CC1COBS1>>C=NN(C)C(F)SBOCCC  86  0
C[C@@]1(N)[C@H](F)[C@]1(F)C=O>>CC(=N)C(F)/C(F)=C\O  20  -9